Loss of chloromethane, calculated (electronic energies, gas phase; products apart; closed-shell steps only; from a machine-learned potential)

(reaction energy, barrier; kcal/mol)
O=C(CCl)CCO → CCl.O=C1CCO1: +11.8 ± 0.5, 82.8 ± 0.5
PCCCSCCl → CCl.PCCC=S: +21.5 ± 0.5, 76.0 ± 2.1
CC(=O)CC(O)CCl → CC(=O)CC=O.CCl: +19.9 ± 0.6, 94.7 ± 0.6
CO[C@H](Cl)[C@@](C)(N)F → CC(N)(F)C=O.CCl: +9.5 ± 0.6, 79.5 ± 0.6
O=C(CC(O)CCl)CC(F)(F)F → CCl.O=CCC(=O)CC(F)(F)F: +17.9 ± 0.8, 96.6 ± 0.8
C[C@@H](C=O)[C@H](C)CCl → C=CC(C)C=O.CCl: +26.5 ± 0.6, 92.7 ± 2.1